Calculated reaction energies (electronic energies, gas phase; products apart, ions in contact; ±0.02 eV)

Reactions of FCNC(F)(Br)CS
- FC/[NH+]=C(\F)CS.[Br-]: ΔE = 0.36 eV
- Br.FC/N=C(\F)CS: ΔE = 0.60 eV
- Br.FCN/C(F)=C/S: ΔE = 0.84 eV
- F.FCN/C(Br)=C\S: ΔE = 0.60 eV
- F.FC/N=C(\Br)CS: ΔE = 0.43 eV
- C=NC(F)(Br)CS.F: ΔE = 0.67 eV
- F.FC/N=C(/Br)CS: ΔE = 0.64 eV
- FCNC(S)(Br)CF: ΔE = 0.20 eV